Computed reactions, easiest found (electronic energies, gas phase; products apart; closed-shell steps only; from a machine-learned potential)

reaction, barrier, reaction energy (eV)
CC(C)C(O)(S)N(C)C >> CC(C)C(=O)N(C)C.S  0.82 ± 0.03  -0.35 ± 0.03
CC(C)C(O)(S)N(C)C >> CC(C)C(O)([S-])[NH+](C)C  1.10 ± 0.03  0.30 ± 0.03
CC(C)C(O)(S)N(C)C >> CC(C)C(=S)N(C)C.O  1.91 ± 0.03  -0.21 ± 0.03
CC(C)C(O)(S)N(C)C >> C[C@@H](S)[C@](C)(O)N(C)C  3.02 ± 0.03  -0.15 ± 0.03
CO/C([SiH3])=N/CO >> COC1=NCO[SiH2]1.[H][H]  1.64 ± 0.02  -0.57 ± 0.02
CO/C([SiH3])=N/CO >> O[SiH3].[CH2-][N+]#COC  1.64 ± 0.02  1.27 ± 0.02
CO/C([SiH3])=N/CO >> C=O.COC(=N)[SiH3]  2.09 ± 0.02  0.71 ± 0.02
CO/C([SiH3])=N/CO >> CO/C=N/CO[SiH3]  2.23 ± 0.02  -1.04 ± 0.02
CO/C([SiH3])=N/CO >> C=NC(=[SiH2])OC.O  2.66 ± 0.02  1.73 ± 0.02
CO[Si@@H](O)C#C[C@H](C)ON >> CC=C=C[SiH](O)OC.N=O  2.11 ± 0.03  1.26 ± 0.03
CO[Si@@H](O)C#C[C@H](C)ON >> CO[Si@@H](O)C1=CNO[C@H]1C  3.12 ± 0.03  -0.98 ± 0.03
CO[Si@@H](O)C#C[C@H](C)ON >> CO[Si@H]1O/C1=C/[C@H](C)ON  3.17 ± 0.03  1.21 ± 0.03
CO[Si@@H](O)C#C[C@H](C)ON >> C[C@H](ON)C1=C[Si@H](O)OC1  3.43 ± 0.09  -1.14 ± 0.03
C=N[C@@]1(N)OCCO[C@H]1C >> C=COCCO/C(N)=N\C  2.43 ± 0.03  0.28 ± 0.03
C=N[C@@]1(N)OCCO[C@H]1C >> C/N=C(\N)C(C)OCC=O  2.63 ± 0.03  -0.22 ± 0.03
C=N[C@@]1(N)OCCO[C@H]1C >> C=NC1([NH3+])OCCO[C-]1C  3.16 ± 0.03  3.08 ± 0.03
C=N[C@@]1(N)OCCO[C@H]1C >> C=CO[C@@H](C)[C@](N)(O)N=C  3.65 ± 0.03  0.23 ± 0.03